Computed reactant, transition state and product (gas phase, electronic energies; machine-learned potential, ±0.6 kcal/mol)

C[C@@H]1O[C@@]12SS[C@@H]2C → C[C@@H]1[O+]=C1[C@@H](C)S[S-] (ring opening)

16
reactant, positions in Å
C 1.95 0.51 0.78
C 0.56 0.59 1.34
O -0.16 -0.66 1.45
C -0.63 0.30 0.55
S -2.25 1.06 0.81
S -2.00 1.29 -1.27
C -0.70 0.02 -0.94
C -1.15 -1.39 -1.26
H 2.64 0.15 1.53
H 1.98 -0.16 -0.07
H 2.28 1.50 0.46
H 0.42 1.23 2.20
H 0.22 0.28 -1.47
H -1.29 -1.50 -2.33
H -0.40 -2.10 -0.92
H -2.09 -1.60 -0.75

16
transition state, 46.1 kcal/mol above the reactant
C 2.19 0.79 1.02
C 0.71 0.72 1.09
O 0.10 -0.73 1.25
C -0.09 -0.05 0.20
S -2.53 1.00 0.91
S -1.76 1.28 -0.98
C -0.71 -0.23 -1.10
C -1.45 -1.54 -1.26
H 2.62 0.72 2.02
H 2.60 0.01 0.39
H 2.46 1.76 0.60
H 0.13 1.39 1.72
H 0.03 -0.03 -1.88
H -1.90 -1.58 -2.25
H -0.79 -2.39 -1.13
H -2.24 -1.58 -0.51

16
product, 31.5 kcal/mol relative to the reactant
C 2.21 0.72 1.30
C 0.78 0.78 0.88
O -0.04 -0.46 1.13
C 0.22 -0.10 -0.12
S -2.65 0.77 0.94
S -1.78 1.23 -0.74
C -0.71 -0.21 -1.24
C -1.43 -1.54 -1.31
H 2.29 0.85 2.38
H 2.66 -0.23 1.02
H 2.76 1.53 0.82
H 0.20 1.65 1.17
H -0.26 0.11 -2.17
H -2.14 -1.53 -2.13
H -0.73 -2.35 -1.45
H -1.98 -1.70 -0.38

Bond lengths, start to saddle to product (Å; atoms in order): C4–S5 1.81, 2.75, 3.18